Computed reactions and their energies (gas phase, electronic energies; products apart; from a machine-learned potential, ±0.8 kcal/mol)

# CC(=S)N(C)C1(C)C=CCC1

| product | reaction energy (kcal/mol) | kind |
|---|---|---|
| C/N=C(\C)SC1C=C(C)CC1 | -3 | [3,3] sigmatropic shift |
| C=NC(C)=S.CC1=CCCC1 | 20 |  |